[R]C=CC(=O)OC with methylborane (addition): computed barriers for 5 substituents R (gas phase, electronic energies; relative to separate molecules; lowest routes found; machine-learned potential, ±0.7 kcal/mol)

R = cyanomethyl: BC.COC(=O)/C=C/CC#N → CBC(CCC#N)C(=O)OC

R,barrier / kcal/mol,reaction energy / kcal/mol
carboxymethyl,-5.0,-34.3
methyl,-4.2,-32.3
H,-3.9,-35.5
fluoromethyl,-2.8,-37.9
cyanomethyl,-2.6,-34.6